Calculated reactions, lowest barriers found (gas phase, no zero-point energy; reactants and products apart; closed-shell steps only; machine-learned potential)

# C/C=C(\C)[C@@H](C)O[C@H](N)O
- C/C=C(\C)C(C)O.NC=O: Ea = 37 ± 1 kcal/mol, ΔE = 0 ± 1 kcal/mol
- C/C=C(\C)C(C)OC=O.N: Ea = 39 ± 1 kcal/mol, ΔE = -1 ± 1 kcal/mol  (loss of ammonia)
- C/C=C(\C)CC.NC(=O)O: Ea = 48 ± 1 kcal/mol, ΔE = -18 ± 1 kcal/mol
- C/C=C(\C)C(C)O.N=CO: Ea = 52 ± 1 kcal/mol, ΔE = 11 ± 1 kcal/mol
- CC[C@]1(C)O[C@@H](N)O[C@@H]1C: Ea = 53 ± 1 kcal/mol, ΔE = -11 ± 1 kcal/mol
- CC[C@@]1(C)O[C@@H](N)O[C@@H]1C: Ea = 57 ± 1 kcal/mol, ΔE = -12 ± 1 kcal/mol

---

# C=C(CN=O)C1([SiH3])CN1
- C=[NH+][C-]([SiH3])C(=C)CN=O: Ea = 37 ± 1 kcal/mol, ΔE = 12 ± 1 kcal/mol  (ring opening)
- C=C(/C=[NH+]\[O-])C1([SiH3])CN1: Ea = 46 ± 1 kcal/mol, ΔE = -9 ± 1 kcal/mol  ([1,2] hydrogen shift)
- [SiH3][C@@]1([C@@H]2C=NOC2)CN1: Ea = 56 ± 1 kcal/mol, ΔE = -25 ± 1 kcal/mol
- C=C(/C=N/O)C1([SiH3])CN1: Ea = 57 ± 1 kcal/mol, ΔE = -16 ± 1 kcal/mol  ([1,3] hydrogen shift)
- C#CC1([SiH3])CN1.C=NO: Ea = 59 ± 1 kcal/mol, ΔE = 24 ± 1 kcal/mol

---

# CC(=N)C(C)(C#CS)CCN
- C[C@]1(CCN)C(=C=S)[C@@]1(C)N: Ea = 27 ± 1 kcal/mol, ΔE = 4 ± 1 kcal/mol
- CC(=N)C(C)(C=C=S)CCN: Ea = 46 ± 1 kcal/mol, ΔE = -12 ± 1 kcal/mol
- C=C=N.CC(=C=CS)CCN: Ea = 71 ± 1 kcal/mol, ΔE = 29 ± 1 kcal/mol
- CC1=NC=C(S)C1(C)CCN: Ea = 72 ± 2 kcal/mol, ΔE = -35 ± 1 kcal/mol

---

# COP1CC1N.O=C1N=CC1O
- COP1C[C@@H]1N[C@H](O)/C=N\C=O: Ea = 62 ± 2 kcal/mol, ΔE = -27 ± 1 kcal/mol

---

# C=C(C)[C@@]1(Cl)C[C@@H]1OC
- CO/C=C/C(Cl)=C(C)C: Ea = 54 ± 1 kcal/mol, ΔE = -14 ± 1 kcal/mol
- C=C(C)/C(Cl)=C(\C)OC: Ea = 69 ± 1 kcal/mol, ΔE = -10 ± 1 kcal/mol
- C=C(C)C1=CC1OC.Cl: Ea = 70 ± 1 kcal/mol, ΔE = 33 ± 1 kcal/mol  (loss of hydrogen chloride)
- C=C(C)C(Cl)C(=C)OC: Ea = 72 ± 1 kcal/mol, ΔE = -12 ± 1 kcal/mol

---

# C=C1CCC(=N)C1(Cl)N=O
- C#CCCC(=N)/C(Cl)=N/O: Ea = 57 ± 1 kcal/mol, ΔE = 12 ± 1 kcal/mol
- C=C(CC)C(Cl)(C#N)N=O: Ea = 101 ± 1 kcal/mol, ΔE = 7 ± 1 kcal/mol

---

# O=C(CO)C(O)S
- O=CC(O)(S)CO: Ea = 29 ± 1 kcal/mol, ΔE = 4 ± 1 kcal/mol
- O=C(CO)C([OH2+])[S-]: Ea = 36 ± 1 kcal/mol, ΔE = 29 ± 1 kcal/mol  ([1,3] hydrogen shift)
- O.O=C(C=S)CO: Ea = 37 ± 1 kcal/mol, ΔE = 15 ± 1 kcal/mol  (loss of water)
- O=CC(=O)CO.S: Ea = 52 ± 1 kcal/mol, ΔE = 17 ± 1 kcal/mol  (loss of hydrogen sulfide)
- OC[C@@]1(O)O[C@@H]1S: Ea = 53 ± 1 kcal/mol, ΔE = 20 ± 1 kcal/mol
- O=CCO.OC=S: Ea = 73 ± 1 kcal/mol, ΔE = 15 ± 1 kcal/mol
- OC/C(O)=C(\O)S: Ea = 74 ± 1 kcal/mol, ΔE = 10 ± 1 kcal/mol  ([1,3] hydrogen shift)
- CO.O=C1SC1O: Ea = 74 ± 1 kcal/mol, ΔE = 31 ± 1 kcal/mol  (loss of methanol)

---

# C/C(=C(/N)S)N(C)N(C)C
- C/N=C(\C)C(=N)S.CNC: Ea = 38 ± 1 kcal/mol, ΔE = -14 ± 1 kcal/mol  (loss of dimethylamine)

---

# C[C@@H](CC[Si@H](C)O)[C@H](O)F
- C[C@H](C=O)CC[Si@H](C)O.F: Ea = 45 ± 1 kcal/mol, ΔE = 12 ± 1 kcal/mol  (loss of hydrogen fluoride)
- C.C[C@@H](CC[SiH]=O)[C@H](O)F: Ea = 68 ± 1 kcal/mol, ΔE = 42 ± 1 kcal/mol  (loss of methane)
- CC[C@H](C)[C@H](O)F.C[SiH]=O: Ea = 70 ± 1 kcal/mol, ΔE = 42 ± 1 kcal/mol
- C/C(=C\F)CC[SiH](C)O.O: Ea = 81 ± 1 kcal/mol, ΔE = 19 ± 1 kcal/mol  (loss of water)
- CCCC[SiH](C)O.O=CF: Ea = 90 ± 1 kcal/mol, ΔE = 10 ± 1 kcal/mol
- C=C(C)C(O)F.C[SiH](C)O: Ea = 113 ± 1 kcal/mol, ΔE = 21 ± 1 kcal/mol

---

# C=C1[C@@](C)(Cl)O[C@@H]2O[C@]12O
- C=C1C(=O)[C@@H](O)O[C@]1(C)Cl: Ea = 28 ± 1 kcal/mol, ΔE = -22 ± 1 kcal/mol
- C=C1[C@@](C)(Cl)O[C@]1(O)C=O: Ea = 38 ± 1 kcal/mol, ΔE = -2 ± 1 kcal/mol
- C=C1C(=O)OCOC1(C)Cl: Ea = 77 ± 1 kcal/mol, ΔE = -29 ± 1 kcal/mol

---

# C[SiH2][SiH2]C(Cl)=C=C(C)C
- C=C(C)C#C[SiH2][SiH2]C.Cl: Ea = 41 ± 1 kcal/mol, ΔE = 11 ± 1 kcal/mol  (loss of hydrogen chloride)
- C[SiH2][SiH](Cl)C=C=C(C)C: Ea = 42 ± 1 kcal/mol, ΔE = -40 ± 1 kcal/mol

---

# Cl/C(Br)=C1/CP1.O=C(Br)PNO
- O=C(Br)P(NO)[C@@](Cl)(Br)[C@@H]1CP1: Ea = 37 ± 1 kcal/mol, ΔE = -32 ± 1 kcal/mol  (addition)